Isomers, calculated energies in eV (gas phase, electronic energies; best shapes found; machine-learned potential, ±0.03 eV)

C=C1SC[C@@](N)(F)[C@H]1CC < C#CSCC(N)(F)CCC < C#CSC(F)(CN)CCC < CCCC1(F)CS[C]CN1 < C#CS[CH-]C([NH3+])(F)CCC
0.00, 1.53, 1.91, 2.12, 4.38